Computed reactions and their energies (gas phase, no zero-point energy; reactants and products apart; ±4 kJ/mol)

reactant: COC(=S)[N+]#[C-:2].N/N=N/CC[NH2:1]
product: COC(=S)/N=[CH:2]/[NH:1]CC/N=N/N
bonds: broken N1–H3; formed N1–C2, H3–C2
reaction energy: -176 kJ/mol

reactant: NCC/N=N/[NH2:1].[C-]#[N+:3][C:2](=S)OC
product: CO[C:2](=S)[NH:1]/N=N/CCN.[C-]#[NH+:3]
bonds: broken N1–H4, C2–N3; formed N1–C2, H4–N3
reaction energy: -42 kJ/mol

reactant: COC(=S)[N+:2]#[C-:3].NCC/N=N/[NH2:1]
product: COC(=S)[NH:2][C:3][NH:1]/N=N/CCN
bonds: broken N1–H4; formed N1–C3, H4–N2
reaction energy: -19 kJ/mol

reactant: COC([N+]#[C-:2])=[S:3].N/N=N/CC[NH2:1]
product: CO/C(=N/[CH:2])[S:3][NH:1]CC/N=N/N
bonds: broken N1–H4; formed N1–S3, H4–C2
reaction energy: 123 kJ/mol